Easiest reactions found, calculated (electronic energies, gas phase; reactants and products apart; closed-shell steps only; from a machine-learned potential)

From CC(=O)CCN(C=O)C[SiH3]

| product | barrier (kcal/mol) | reaction energy (kcal/mol) | kind |
|---|---|---|---|
| CC1CCN(C=O)C[SiH2]O1 | 39.2 ± 0.7 | -32.6 ± 0.7 |  |
| C=CC(C)=O.O/C=N/C[SiH3] | 49.0 ± 0.7 | 35.5 ± 0.7 |  |
| CC(=O)CCN1CO[SiH2]C1 | 50.1 ± 0.7 | -13.9 ± 0.7 |  |
| CC1=CCN(C[SiH3])C(O)O1 | 58.1 ± 0.8 | 19.8 ± 0.7 |  |
| C=CC(C)=O.O=CNC[SiH3] | 68.3 ± 0.7 | 22.3 ± 0.7 |  |
| C/C(O)=C/CN(C=O)C[SiH3] | 72.5 ± 0.7 | 7.0 ± 0.7 | [1,3] hydrogen shift |
| C=[SiH2].CC(=O)CC/N=C/O | 76.8 ± 0.7 | 47.8 ± 0.7 |  |
| C[C@@]1(O)CCN(C=O)[C@@H]1[SiH3] | 77.3 ± 0.7 | -3.6 ± 0.7 |  |
| CC(=O)CCN=C=O.C[SiH3] | 87.9 ± 0.7 | 5.6 ± 0.7 |  |
| C=C=O.CCN(C=O)C[SiH3] | 95.0 ± 0.7 | 30.4 ± 0.7 | loss of ketene |

---

From CC(C)CN(C)C=O

| product | barrier (kcal/mol) | reaction energy (kcal/mol) | kind |
|---|---|---|---|
| C/N=C/O.C=C(C)C | 66.6 ± 0.6 | 30.2 ± 0.6 |  |
| CO/C=N/CC(C)C | 73.8 ± 0.6 | 17.6 ± 0.6 | [1,3] shift of a group |
| C/N=C\O.C=C(C)C | 74.4 ± 0.6 | 33.7 ± 0.6 |  |
| C[C@@H]1C[C@H](O)N(C)C1 | 85.0 ± 0.6 | 9.8 ± 0.6 |  |
| C[C@@H]1C[C@@H](O)N(C)C1 | 87.2 ± 0.6 | 9.1 ± 0.6 |  |
| C=C(C)C.CNC=O | 88.4 ± 0.6 | 18.7 ± 0.6 |  |
| C/N=C\C(C)C.C=O | 89.0 ± 0.6 | 43.6 ± 0.6 | loss of formaldehyde |
| CC(C)C.CN=C=O | 91.4 ± 0.6 | 10.0 ± 0.6 |  |
| C=NC.CC(C)C=O | 106.4 ± 0.6 | 36.7 ± 0.6 |  |
| C/N=C/C(C)C.[CH]O | 109.7 ± 0.6 | 96.7 ± 0.6 |  |
| CNCC(C)CC=O | 111.0 ± 0.6 | 18.5 ± 0.6 |  |

---

From O=c1ccn([SiH3])cc1

| product | barrier (kcal/mol) | reaction energy (kcal/mol) | kind |
|---|---|---|---|
| OC1=C=CN([SiH3])C=C1 | 62.3 ± 0.6 | 43.2 ± 0.6 | [1,3] hydrogen shift |
| [O-]C1=CC[N+](=[SiH2])C=C1 | 80.2 ± 2.1 | 67.2 ± 2.1 | [1,3] hydrogen shift |
| [SiH3]Oc1ccncc1 | 95.0 ± 0.6 | -12.9 ± 0.6 | [1,5] shift of a group |
| C#C.O=C=C/C=N/[SiH3] | 99.1 ± 0.6 | 77.0 ± 0.6 | retro-[4+2] cycloaddition |

---

From CCO[C@@](C)(CC)C[C@H](F)[SiH3]

| product | barrier (kcal/mol) | reaction energy (kcal/mol) | kind |
|---|---|---|---|
| CCOC(C)(/C=C\[SiH3])CC.F | 58.1 ± 0.8 | 7.3 ± 0.8 | loss of hydrogen fluoride |
| C=C.CC[C@](C)(O)C[C@H](F)[SiH3] | 70.3 ± 0.8 | 16.9 ± 0.8 | loss of ethylene |
| C/C=C(/C)OCC.CC(F)[SiH3] | 114.2 ± 0.8 | 21.9 ± 0.8 |  |

---

From C=C/C(=C/N(C)CC)OC

| product | barrier (kcal/mol) | reaction energy (kcal/mol) | kind |
|---|---|---|---|
| C=C.C=CC(/C=N\C)OC | 66.7 ± 0.7 | 26.0 ± 0.7 | loss of ethylene |
| CCN(C)/C=C1/CCCO1 | 108.5 ± 0.7 | -16.0 ± 0.7 |  |

---

From CC(=N)C1N=C1[C]O

| product | barrier (kcal/mol) | reaction energy (kcal/mol) | kind |
|---|---|---|---|
| C[C-]1[NH+]=C(O)C2=NC21 | 23.1 ± 0.6 | 2.7 ± 0.6 | ring closure (ring of 5) |
| CC(=N)C=C=N[C]O | 40.4 ± 2.2 | -24.9 ± 0.6 |  |
| CC(=N)C1N=C1C=O | 41.7 ± 0.6 | -41.9 ± 0.6 | [1,2] hydrogen shift |
| C/C(N)=C1N=C\1[C]O | 69.8 ± 0.6 | 22.7 ± 0.6 | [1,3] hydrogen shift |

---

From CCC(C)(CF)C(N)=O

| product | barrier (kcal/mol) | reaction energy (kcal/mol) | kind |
|---|---|---|---|
| CCC(C)(CF)C(=N)O | 47.0 ± 0.6 | 14.0 ± 0.6 | [1,3] hydrogen shift |
| C/C(CF)=C(\N)O.C=C | 67.2 ± 0.6 | 49.2 ± 0.6 | loss of ethylene |
| CC[C@@]1(CF)C[C@@]1(N)O | 79.9 ± 0.6 | 35.4 ± 0.6 |  |
| CCC(C)CF.N=C=O | 88.9 ± 0.6 | 17.2 ± 0.6 | loss of isocyanic acid |

---

From CC[C@@](Cl)(ON)[C@@](C)(Cl)CO

| product | barrier (kcal/mol) | reaction energy (kcal/mol) | kind |
|---|---|---|---|
| C/C=C(\ON)C(C)(Cl)CO.Cl | 34.1 ± 0.8 | 16.7 ± 0.8 | loss of hydrogen chloride |
| C=C(CO)C(Cl)(CC)ON.Cl | 49.2 ± 0.8 | 17.5 ± 0.8 | loss of hydrogen chloride |
| CC[C@](Cl)(C[C@](C)(O)Cl)ON | 104.2 ± 0.8 | -9.5 ± 0.8 |  |

---

From C=C(C)/N=C/C.S[C@@]1(Cl)[C@@H]2C[C@@H]21

| product | barrier (kcal/mol) | reaction energy (kcal/mol) | kind |
|---|---|---|---|
| CC(C)=N[C@@H](C)[C@]12C[C@H]1[C@@]2(S)Cl | 40.0 ± 0.8 | -26.4 ± 0.8 | addition |
| CC(C)=N[C@@H](C)[C@@]12C[C@@H]1[C@]2(S)Cl | 40.8 ± 0.8 | -27.6 ± 0.8 | addition |
| CC/N=C(/C)C[C@H]1[C@@H]2[C@H]1[C@]2(S)Cl | 57.2 ± 0.9 | -17.9 ± 0.8 | addition |
| CC1=N[C@@H](C)C[C@@H]2[C@H](C1)[C@]2(S)Cl | 62.0 ± 0.9 | -56.1 ± 0.8 |  |

---

From C=C(Cl)[C@@H]1S[C@@H]1CC

| product | barrier (kcal/mol) | reaction energy (kcal/mol) | kind |
|---|---|---|---|
| C/C=C\S/C=C(\C)Cl | 47.4 ± 0.6 | 3.0 ± 0.6 |  |
| C=C(Cl)/C=C(/S)CC | 53.9 ± 2.1 | 3.6 ± 0.6 |  |
| C=C(Cl)[CH-]/[S+]=C/CC | 55.2 ± 0.6 | 35.1 ± 0.6 | ring opening |
| C=C(Cl)C(S)/C=C/C | 58.7 ± 0.6 | 5.8 ± 0.6 |  |
| C=C(Cl)/C(S)=C\CC | 59.7 ± 2.1 | 4.7 ± 0.6 |  |

---

From CN(C=O)CS(C)(=O)=O

| product | barrier (kcal/mol) | reaction energy (kcal/mol) | kind |
|---|---|---|---|
| CN(C=O)C=S(C)(=O)O | 64.9 ± 0.6 | 43.3 ± 0.6 | [1,3] hydrogen shift |
| CN1CS(=O)(=O)CC1O | 66.0 ± 0.6 | 11.5 ± 0.6 |  |
| C=S1(=O)CN(C)C(O)O1 | 66.2 ± 0.7 | 59.6 ± 0.6 |  |
| C=S(=O)(O)CN(C)C=O | 67.0 ± 0.6 | 43.1 ± 0.6 | [1,3] hydrogen shift |
| CN1CS(C)(=O)(O)C1=O | 80.0 ± 0.6 | 55.6 ± 0.7 |  |
| CS1(=O)(O)CN(C=O)C1 | 86.3 ± 0.7 | 61.7 ± 0.7 |  |
| C=NC=O.C=S(C)(=O)O | 99.3 ± 0.7 | 76.1 ± 0.6 |  |

---

From F/C(Br)=C1\C=CC1Cl

| product | barrier (kcal/mol) | reaction energy (kcal/mol) | kind |
|---|---|---|---|
| FC(Br)=C=C/C=C/Cl | 38.7 ± 0.6 | 8.6 ± 0.6 | ring opening |
| FC(Cl)(Br)C1=CC=C1 | 63.7 ± 2.1 | 34.9 ± 0.6 | [1,5] shift of a group |
| F[C@@]1(Br)[C@@H]2C(Cl)=C[C@@H]21 | 80.0 ± 0.6 | 15.9 ± 0.6 |  |
| FC(Br)C1=CC=C1Cl | 85.0 ± 0.6 | 31.0 ± 0.6 | [1,5] hydrogen shift |
| FC1=C(Br)C(Cl)C=C1 | 104.1 ± 0.6 | -26.1 ± 0.6 |  |